Reactions found by calculation (electronic energies, gas phase; products apart; machine-learned potential)

reactant: C/C(=[C:2](\N(C)N)[O:1]C)[OH:3]
product: CC(=[C:2]=[N+](C)N)[O-:3].C[OH:1]
bonds: broken O1–C2, O3–H4; formed O1–H4
barrier: 1.54 ± 0.03 eV
reaction energy: 1.31 ± 0.03 eV

reactant: CN(N)/C([O:2][CH3:1])=[C:3](\C)O
product: CN(N)C(=[O:2])[C:3](C)(O)[CH3:1]
bonds: broken C1–O2; formed C1–C3
barrier: 2.00 ± 0.09 eV
reaction energy: -1.65 ± 0.03 eV

reactant: CO/C(N(C)N)=[C:1](/[CH3:2])[OH:3]
product: COC(N(C)N)=[C:1]=[CH2:2].[OH2:3]
bonds: broken C1–O3, C2–H4; formed O3–H4
barrier: 3.61 ± 0.03 eV
reaction energy: 1.25 ± 0.03 eV

reactant: CO/C(N(C)N)=[C:1](/[CH3:2])[OH:3]
product: COC(N(C)N)=[C:1]=[O:3].[CH4:2]
bonds: broken C1–C2, O3–H4; formed C2–H4
barrier: 4.18 ± 0.03 eV
reaction energy: 1.28 ± 0.03 eV